Ring closure (ring of 6), calculated barrier (gas phase, electronic energies; closed-shell steps only; machine-learned potential)

barrier in kJ/mol
NCC1C=C=CO/C1=N\O | O/N=C1\O[C@@H]2[C-]=C[C@H]1C[NH2+]2 | 83 ± 3
N#CC1=C(N=S)COC1=S | S=C1OCC2=NSN=C=C12 | 87 ± 9
CO/C(C#CC=O)=C\N | COC1=C=C=COC1N | 226 ± 3
C=COC(=C)C#CC=O | C=COC1=C=C=COC1 | 249 ± 2
C=C([O-])c1ccc(C)cc1 | CC12C=CC(=C([O-])C1)C=C2 | 365 ± 2